Easiest reactions found, calculated (gas phase, electronic energies; reactants and products apart; closed-shell steps only; machine-learned potential)

reaction, barrier, reaction energy (kJ/mol)
CS/C=C(/N)O.O=C1OC=C2ONN12 -> CS[C@H](C(=N)O)[C@]1(O)OC=C2ONN21 | 103 ± 4 | -15 ± 4
CC1(CCN)CO1 -> CC(C=O)CCN | 240 ± 9 | -81 ± 2
CC1(CCN)CO1 -> C=C(CO)CCN | 250 ± 2 | -38 ± 2
CC1(CCN)CO1 -> C/C(=C/CN)CO | 255 ± 2 | -28 ± 2
CC1(CCN)CO1 -> C=CC1(C)CO1.N | 268 ± 2 | 59 ± 2
CC1(CCN)CO1 -> CC(=O)CCCN | 272 ± 9 | -111 ± 2